Calculated reaction energies (gas phase, electronic energies; ±0.8 kcal/mol)

C[C@H]1CO[C@:1]2([SH:2])C(=O)[C@@]1(S)[O:3]2 → C[C@H]1CO[C:1](=[S:2])C(=O)[C@@]1(S)[OH:3] (rearrangement): broken C1–O3, S2–H4; formed O3–H4; energy change -18.2 kcal/mol

C[C@H]1CO[C@]2(S)C(=O)[C@@:2]1([SH:3])[O:1]2 → C[C@H]1CO[C@@](S)([OH:1])C(=O)[C:2]1=[S:3] (rearrangement): broken O1–C2, S3–H4; formed O1–H4; energy change -12.8 kcal/mol